Easiest computed reactions found for COCOC(C)=O, by partner (gas phase, electronic energies; relative to separate molecules; closed-shell steps only)

- formic acid → COCOC(C)(O)OC=O (barrier 16.4 ± 0.4 kcal/mol, reaction energy 3.6 ± 0.4 kcal/mol)
- hydroxyborane → COCOC(C)OBO (barrier 14.1 ± 0.6 kcal/mol, reaction energy -36.0 ± 0.6 kcal/mol)
- 1,3-butadiene → C=CC(C)OC(=C)OCOC (barrier 47.6 ± 0.4 kcal/mol, reaction energy 15.9 ± 0.4 kcal/mol)
- dimethylamine → COCOC(C)(O)N(C)C (barrier 35.7 ± 0.7 kcal/mol, reaction energy 0.3 ± 0.7 kcal/mol)
- methylamine → CNC(C)(O)OCOC (barrier 32.7 ± 0.6 kcal/mol, reaction energy 0.4 ± 0.6 kcal/mol)
- cyclopentadiene → CO[C@@H](OC(C)=O)[C@@H]1C=CCC1 (barrier 55.7 ± 0.5 kcal/mol, reaction energy -23.8 ± 0.5 kcal/mol)
- water → COCOC(C)(O)O (barrier 43.9 ± 0.3 kcal/mol, reaction energy 2.0 ± 0.3 kcal/mol)
- hydrogen bromide → COCOC(C)(O)Br (barrier 20.2 ± 0.6 kcal/mol, reaction energy 7.2 ± 0.6 kcal/mol)
- ozone → COC(OOO)OC(C)=O (barrier 19.6 ± 2.1 kcal/mol, reaction energy -51.2 ± 0.4 kcal/mol)